Ring closure (ring of 6): 10 computed examples (gas phase, electronic energies)

(barrier; kJ/mol)
C=C(C)/C=C\C(=O)OCC → CCOC1=CC=C(C)CO1: 127 ± 2
C=C(C)/C=C\C(=O)OC → COC1=CC=C(C)CO1: 128 ± 2
C#C/C=C\C(=O)OC → COC1=CC=C=CO1: 151 ± 2
C#C/C=C\C(=O)OC[SiH3] → [SiH3]COC1=CC=C=CO1: 153 ± 3
C#C/C=C\C(=O)OCCF → FCCOC1=CC=C=CO1: 155 ± 3
C#C/C=C\C(=O)OCCCl → ClCCOC1=CC=C=CO1: 155 ± 3
C#C/C=C\C(=O)OCBr → BrCOC1=CC=C=CO1: 157 ± 3
CCCOC(=O)/C=C\c1cccs1 → CCCOC1=CC=C2SC=CC2O1: 175 ± 4
O=C(/C=C\c1ccco1)OCCF → FCCOC1=CC=C2OC=CC2O1: 191 ± 4
C=C(S)C#C/N=N/CC → CCN1CC(S)=C=C=N1: 211 ± 3